[R]COC(=O)OC with hydroxide (hydrogen transfer between molecules): computed barriers against R (electronic energies, gas phase; relative to the pair in contact; products in contact; lowest routes found; ±0.6 kcal/mol)

R = ethynyl: C#CCOC(=O)OC.[OH-] → O.[CH-]=C=COC(=O)OC

barrier, reaction energy (kcal/mol)
- chloro  1  -3
- 4-fluorophenyl  8  0
- dimethylphosphino  5  +2
- ethynyl  0  -5
- 2-furyl  6  -1
- bromo  1  -5
- ethyl  11  +11